Computed reactant, transition state and product (gas phase, no zero-point energy; machine-learned potential, ±0.6 kcal/mol)

COC(C#N)OCO → C=O.COC(O)C#N (loss of formaldehyde)

15
reactant, positions in Å
C 2.11 0.69 0.02
O 1.55 -0.43 -0.64
C 0.17 -0.40 -0.65
C -0.30 -1.49 -1.55
N -0.74 -2.31 -2.23
O -0.32 -0.61 0.65
C -1.67 -0.24 0.81
O -1.84 1.15 0.74
H 1.88 0.66 1.09
H 3.18 0.63 -0.13
H 1.72 1.62 -0.41
H -0.20 0.55 -1.03
H -1.96 -0.64 1.77
H -2.28 -0.66 0.02
H -1.45 1.54 1.52

15
transition state, 51.3 kcal/mol above the reactant
C 1.97 1.01 -0.07
O 1.58 -0.28 -0.52
C 0.21 -0.44 -0.57
C -0.09 -1.69 -1.29
N -0.39 -2.64 -1.86
O -0.34 -0.54 0.74
C -2.02 -0.15 0.81
O -1.78 1.04 1.28
H 1.74 1.15 0.98
H 3.04 1.07 -0.21
H 1.48 1.79 -0.66
H -0.27 0.41 -1.08
H -2.36 -0.94 1.48
H -2.35 -0.27 -0.23
H -0.58 0.53 1.18

15
product, 8.2 kcal/mol relative to the reactant
C 2.68 0.91 0.06
O 1.93 -0.22 -0.37
C 0.58 0.01 -0.33
C -0.09 -1.17 -0.96
N -0.71 -2.03 -1.42
O 0.16 0.16 0.99
C -3.22 -0.62 0.37
O -2.63 0.41 0.62
H 2.53 1.09 1.12
H 3.72 0.68 -0.14
H 2.39 1.79 -0.51
H 0.32 0.90 -0.92
H -2.69 -1.58 0.30
H -4.30 -0.62 0.19
H -0.79 0.36 0.98

Bond lengths, start to saddle to product (Å; atoms in order): O6–C7 1.41, 1.72, 3.52; O8–H15 0.96, 1.31, 1.88; O6–H15 2.59, 1.18, 0.97


NC1CNC(=O)ON1[SiH3] → NC1CNC(=O)O[SiH2]N1

18
reactant, positions in Å
N -0.09 -0.04 2.08
C 0.40 0.44 0.81
C -0.67 1.27 0.13
N -1.63 0.38 -0.50
C -1.57 -0.97 -0.54
O -2.50 -1.68 -0.84
O -0.38 -1.56 -0.22
N 0.75 -0.69 -0.02
Si 1.70 -0.62 -1.47
H 0.56 -0.72 2.47
H -0.20 0.71 2.74
H 1.33 1.03 0.88
H -1.17 1.92 0.85
H -0.20 1.91 -0.63
H -2.55 0.72 -0.68
H 2.09 -1.98 -1.82
H 0.98 -0.00 -2.61
H 2.86 0.22 -1.11

18
transition state, 42.6 kcal/mol above the reactant
N -0.06 0.22 2.24
C 0.45 0.55 0.93
C -0.66 1.13 0.01
N -1.70 0.19 -0.31
C -1.54 -1.01 -0.94
O -2.46 -1.65 -1.39
O -0.27 -1.47 -0.97
N 1.11 -0.54 0.34
Si 1.38 -0.80 -1.33
H 0.50 -0.52 2.65
H -0.04 1.02 2.87
H 1.23 1.33 0.95
H -1.13 1.97 0.53
H -0.17 1.51 -0.88
H -2.65 0.44 -0.14
H 1.95 -2.08 -1.76
H 1.02 0.15 -2.40
H 2.75 -0.12 -0.86

18
product, -83.2 kcal/mol relative to the reactant
N 0.03 0.73 2.05
C 0.48 0.94 0.69
C -0.74 1.12 -0.21
N -1.62 -0.02 -0.20
C -1.42 -1.18 -0.91
O -2.13 -2.15 -0.82
O -0.38 -1.10 -1.77
N 1.28 -0.17 0.17
Si 1.21 -0.87 -1.38
H -0.37 -0.19 2.14
H 0.81 0.78 2.69
H 1.05 1.87 0.68
H -1.30 1.98 0.16
H -0.43 1.34 -1.23
H -2.38 -0.06 0.45
H 1.96 -2.13 -1.30
H 1.70 -0.04 -2.49
H 1.96 -0.52 0.82

Changing bonds at start, saddle and product (Å; atoms numbered as listed): O7–N8 1.44, 2.12, 2.72; Si9–H18 1.47, 1.60, 2.36; O7–Si9 2.61, 1.82, 1.65; N8–H18 2.55, 2.07, 1.01


C=C(CP)CC(=S)SN → CC1(CP)CC(=S)SN1

19
reactant, positions in Å
C -0.06 1.79 -0.01
C 0.52 0.63 -0.29
C 1.80 0.20 0.37
P 1.54 -1.21 1.56
C -0.03 -0.36 -1.30
C -1.43 -0.09 -1.73
S -1.85 0.56 -3.17
S -2.73 -0.45 -0.64
N -1.94 -1.08 0.72
H 0.39 2.47 0.70
H -0.98 2.11 -0.49
H 2.26 1.05 0.88
H 2.50 -0.16 -0.38
H 0.91 -0.46 2.58
H 2.81 -1.13 2.17
H 0.03 -1.36 -0.86
H 0.60 -0.35 -2.19
H -2.03 -0.47 1.52
H -2.28 -2.01 0.94

19
transition state, 51.9 kcal/mol above the reactant
C -0.29 1.55 0.28
C 0.49 0.48 -0.26
C 1.66 -0.04 0.46
P 1.20 -1.54 1.50
C 0.06 -0.26 -1.48
C -1.41 -0.16 -1.81
S -1.96 0.35 -3.27
S -2.52 -0.66 -0.62
N -1.66 -0.64 0.79
H 0.23 2.20 0.97
H -0.91 2.08 -0.44
H 2.11 0.73 1.10
H 2.41 -0.41 -0.24
H 0.53 -0.83 2.53
H 2.43 -1.58 2.21
H 0.31 -1.32 -1.33
H 0.62 0.09 -2.35
H -1.06 0.87 0.89
H -2.19 -1.23 1.44

19
product, -14.4 kcal/mol relative to the reactant
C -0.66 1.25 0.58
C -0.11 -0.04 -0.02
C 1.13 -0.52 0.72
P 0.83 -1.01 2.50
C 0.17 0.15 -1.52
C -1.14 0.01 -2.26
S -1.51 0.59 -3.73
S -2.25 -0.85 -1.24
N -1.17 -1.08 0.07
H 0.12 2.02 0.58
H -1.50 1.63 0.00
H 1.90 0.25 0.65
H 1.52 -1.41 0.22
H 0.78 0.29 3.05
H 2.20 -1.17 2.82
H 0.84 -0.64 -1.88
H 0.63 1.11 -1.75
H -1.00 1.09 1.60
H -0.74 -2.00 -0.04

Changing bonds at start, saddle and product (Å; atoms numbered as listed): N9–H18 1.01, 1.63, 2.66; C1–H18 3.37, 1.19, 1.09; C2–N9 3.16, 2.64, 1.49